Isomers by computed energy, kcal/mol (electronic energies, gas phase; best shapes found; ±0.8 kcal/mol)

| isomer | energy |
|---|---|
| CC(=N)CNC(N)/N=C(/C)Cl | 0 |
| C=C(Cl)N1[C@@H](N)NC[C@@]1(C)N | 1 |
| C=C(N)CNC(N)/N=C(/C)Cl | 3 |
| C=C(Cl)N(C(C)=N)C(N)NC | 7 |
| C=C(Cl)N(C=N)C(C)(N)CN | 9 |